Isomers, calculated energies in kcal/mol (gas phase, no zero-point energy; best shapes found; machine-learned potential)

isomer,energy
CB(C=C=O)C(=O)F,0
C=[B-]1CC(=O)[O+]=C1F,34 ± 1
C=[B-](CC#[O+])C(=O)F,39 ± 1
C=[B-]1C=C(O)[O+]=C1F,51 ± 1

isomer,energy
N#CCCNC(=O)C(N)c1cccs1,0
N#CCCN/C([O-])=C(\N)C1C=CC=[S+]1,52 ± 2
N[C@H](c1cccs1)[C@]1(O)N=C=CCN1,61 ± 1

isomer,energy
Cc1sc(N)cc1N,0
CC(=S)C(N)C=C=N,39 ± 1
CC(=S)C(N)C#CN,52 ± 1
C=C(S)C(N)C#CN,56 ± 1
CC(=S)C([NH3+])C#C[NH-],86 ± 1

isomer,energy
C=NS[C@]1(C)CN[C@@H]1CN,0
CN1NC=CC(C)(CN)S1,0
CN1NC[C@H]2NC[C@@]2(C)S1,10 ± 1
C=NNC[C@H]1NC[C@@]1(C)S,12 ± 1
C=C(C)SN(C)NCC=N,18 ± 1

isomer,energy
C=C1[SiH2][C@@](N)(O)C[C@H]1N,0
C=C1O[C@](N)([SiH3])C[C@H]1N,4 ± 1
C=C1N[C@@](O)([SiH3])C[C@H]1N,4 ± 1
N[C@H]1C=CO[C@](N)([SiH3])C1,8 ± 1
C#C[C@H](N)C[C@](N)(O)[SiH3],34 ± 1

isomer,energy
CC(=S)c1cocc1Br,0
C=C(S)c1cocc1Br,4 ± 1
C=C1S[C@H]2OC=C(Br)[C@@H]12,16 ± 1
C=C1SC12COC=C2Br,26 ± 1
S=C1CC2OCC(Br)=C12,36 ± 1
CC(=S)c1[c-][oH+]cc1Br,85 ± 1